Dissociation, calculated (gas phase, electronic energies; products in contact; machine-learned potential)

reaction energy, barrier in kcal/mol
CC1(F)CC=NN1OOCl | CC1(F)CC=N[N+]1=O.[O-]Cl | -4.2 ± 0.7 | 10.5 ± 0.7
C=C(C)OON(C)OC | C=C(C)[O-].CO[N+](C)=O | -14.2 ± 2.1 | 5.2 ± 0.6
CC(=O)SC(Br)NC=C(P)P | CC(=O)S/C=[NH+]/C=C(P)P.[Br-] | 7.0 ± 0.8 | 20.6 ± 0.8
C[C@@](C=O)(N=S)S[C@]1(C)CO1 | CC(C=O)=[N+]=S.CC1([S-])CO1 | 20.5 ± 2.1 | 25.9 ± 2.1
C[C@@](N)(Cl)[C@H](O)S | CC(=[NH2+])C(O)S.[Cl-] | 8.3 ± 0.5 | 23.8 ± 0.5
C=CC(Br)=C=CN | C=CC#CC=[NH2+].[Br-] | 9.6 ± 0.5 | 21.0 ± 0.5
C=CSC(C)(N)N | C=C[S-].CC(N)=[NH2+] | 6.8 ± 0.5 | 21.6 ± 0.5
C=CC(N)(Br)OC | C=CC(=[NH2+])OC.[Br-] | -1.4 ± 0.5 | 7.8 ± 0.6